Easiest reactions found, calculated (gas phase, no zero-point energy; reactants and products apart; closed-shell steps only)

# C=CC1(O)CCNO1

| product | reaction energy (eV) | barrier (eV) |
|---|---|---|
| C=CC(=O)CCNO | +0.24 ± 0.02 | 1.78 ± 0.02 |
| C=CC1=CCNO1.O | +0.74 ± 0.02 | 2.70 ± 0.02 |
| C/C=C(/O)C/C=[NH+]\[O-] | +0.31 ± 0.02 | 2.93 ± 0.02 |
| C[C@H]1O[C@]12CCNO2 | +0.52 ± 0.02 | 3.05 ± 0.02 |
| C=CC(O)(O)CC=N | -1.16 ± 0.02 | 3.11 ± 0.02 |
| C[C@H]1N2CC[C@@]1(O)O2 | +0.40 ± 0.02 | 3.90 ± 0.03 |

# C=CSC(=S)Br.P[C@H]1C2=C[C@@H]21

| product | reaction energy (eV) | barrier (eV) |
|---|---|---|
| C=CS[C@@H](Br)S[C@H]1C2=C(P)[C@H]21 | -0.70 ± 0.03 | 0.50 ± 0.03 |
| S=C(Br)SCCP[C@H]1C2=C[C@@H]21 | -1.21 ± 0.03 | 1.80 ± 0.03 |

# C/C=C(/CC(F)=S)C(C)(C)O

| product | reaction energy (eV) | barrier (eV) |
|---|---|---|
| C/C=C1/CC(F)(S)OC1(C)C | -0.60 ± 0.03 | 1.17 ± 0.03 |
| C/C=C1/CC(=S)OC1(C)C.F | -0.42 ± 0.03 | 1.55 ± 0.03 |
| C=C(C)/C(=C\C)CC(F)=S.O | +0.51 ± 0.03 | 2.89 ± 0.03 |
| C/C=C1/C[C@](F)(S)C[C@]1(C)O | -0.57 ± 0.03 | 2.89 ± 0.03 |
| CC/C(=C/C(F)=S)C(C)(C)O | -0.04 ± 0.03 | 3.22 ± 0.03 |
| C.C=C/C(CC(F)=S)=C(\C)O | +0.51 ± 0.03 | 3.42 ± 0.03 |

# C=C(F)C(C)F.CC(=O)C(C)C

| product | reaction energy (eV) | barrier (eV) |
|---|---|---|
| C/C(F)=C(\F)CC(C)(O)C(C)C | -0.38 ± 0.04 | 1.65 ± 0.04 |
| C=C(O[C@](C)(F)[C@@H](C)F)C(C)C | -0.39 ± 0.04 | 1.75 ± 0.04 |
| CC(C)=C(C)OC[C@H](F)[C@H](C)F | -0.09 ± 0.04 | 1.99 ± 0.04 |
| C=C(OC[C@H](F)[C@H](C)F)C(C)C | -0.16 ± 0.04 | 2.11 ± 0.04 |
| CC(C)C(=O)C[C@](C)(F)[C@@H](C)F | -1.18 ± 0.04 | 3.26 ± 0.04 |
| CC(=O)[C@H](C)C[C@](C)(F)[C@@H](C)F | -1.17 ± 0.04 | 3.90 ± 0.04 |

# C=CC(=C)[Si](N)(Cl)NC

| product | reaction energy (eV) | barrier (eV) |
|---|---|---|
| CN[Si](N)(Cl)C1=CCC1 | +0.39 ± 0.03 | 1.92 ± 0.03 |
| C/N=[Si](/N)Cl.C=CC=C | +2.31 ± 0.03 | 3.31 ± 0.03 |

# COCC(C)NF

| product | reaction energy (eV) | barrier (eV) |
|---|---|---|
| COCC(C)=N.F | -1.62 ± 0.02 | 2.18 ± 0.02 |
| C/N=C/COC.F | -1.15 ± 0.02 | 2.41 ± 0.02 |
| CO[C@H]1N[C@@H]1C.F | -0.92 ± 0.02 | 2.47 ± 0.02 |
| COCNC(C)F | -2.02 ± 0.02 | 2.63 ± 0.02 |
| C/C=N\F.COC | +0.65 ± 0.02 | 3.67 ± 0.09 |
| C.COC/C=N/F | +0.57 ± 0.02 | 4.48 ± 0.02 |

# O=C1CSNS1.SN1CCNS1

| product | reaction energy (eV) | barrier (eV) |
|---|---|---|
| OC1(SN2CCNS2)CSNS1 | -0.29 ± 0.04 | 1.46 ± 0.04 |
| O=C(CSNS)C1CN(S)SN1 | -0.11 ± 0.04 | 3.19 ± 0.04 |
| O[C@]1([C@@H]2CN(S)SN2)CSNS1 | -0.42 ± 0.04 | 3.83 ± 0.04 |

# NC[C@@H]1CC[C@H]([N+](=O)[O-])CC1

| product | reaction energy (eV) | barrier (eV) |
|---|---|---|
| NCC1CC=CCC1.O=NO | +0.89 ± 0.03 | 2.28 ± 0.03 |
| NC[C@@H]1CC[C@H](ON=O)CC1 | +0.08 ± 0.03 | 2.90 ± 0.03 |